Calculated reactions, lowest barriers found (gas phase, electronic energies; products apart; closed-shell steps only)

CONSC=O
  CO.N=S.[C-]#[O+]   barrier 47.3 ± 0.4 kcal/mol, reaction energy 4.8 ± 2.0 kcal/mol
  COC=O.N=S   barrier 49.0 ± 0.4 kcal/mol, reaction energy -8.7 ± 2.0 kcal/mol
  CONOC=S   barrier 49.4 ± 2.1 kcal/mol, reaction energy 28.1 ± 0.4 kcal/mol  ([1,3] shift of a group)


CC1=NC2=C3CC132
  C=C1C#CN=C1C   barrier 14.7 ± 0.5 kcal/mol, reaction energy -17.1 ± 0.5 kcal/mol
  C=C(C#N)C#CC   barrier 30.6 ± 0.7 kcal/mol, reaction energy -94.1 ± 0.6 kcal/mol


C=N/C(C)=C/NO
  C=NC(C)(O)C=N   barrier 37.5 ± 0.6 kcal/mol, reaction energy -44.3 ± 0.5 kcal/mol  ([1,3] shift of a group)
  C=NC(=C)C=N.O   barrier 40.4 ± 2.1 kcal/mol, reaction energy -26.2 ± 0.5 kcal/mol  (loss of water)
  C/N=C(C)\C=N\O   barrier 61.4 ± 2.1 kcal/mol, reaction energy -15.1 ± 0.5 kcal/mol  ([1,5] hydrogen shift)


C=C(C)OC(C)=C=C(C)CC
  CC#CC(C)(CC)CC(C)=O   barrier 31.5 ± 0.4 kcal/mol, reaction energy -18.1 ± 0.4 kcal/mol  ([3,3] sigmatropic shift)
  C=C(C)O.CC#C/C(C)=C/C   barrier 69.3 ± 0.4 kcal/mol, reaction energy 11.6 ± 0.5 kcal/mol
  C.C=C(C#COC(=C)C)CC   barrier 100.8 ± 0.5 kcal/mol, reaction energy 31.8 ± 0.4 kcal/mol  (loss of methane)
  C.C#COC(C)=C=C(C)CC   barrier 122.7 ± 0.5 kcal/mol, reaction energy 48.5 ± 0.4 kcal/mol  (loss of methane)